Computed reactions and their energies (gas phase, electronic energies; products apart; from a machine-learned potential)

C[CH:1](C=[S:2])C[N:3]=[O:4] → C[C:1]1=C[S:2][N:3]([OH:4])C1 (rearrangement): broken C1-H5; formed S2-N3, O4-H5; ΔE = -56 ± 2 kJ/mol

C[CH:1](C=[S:2])C[N:3]=[O:4] → C[C:1]1=C[S:2][O:4][NH:3]C1 (rearrangement): broken C1-H5; formed S2-O4, N3-H5; ΔE = -27 ± 2 kJ/mol

C[CH:1](C=[S:2])[CH2:3]N=[O:4] → C/[CH:1]=C/[S:2][O:4]N=[CH2:3] ([3,3] sigmatropic shift): broken C1-C3; formed S2-O4; ΔE = +21 ± 2 kJ/mol

CC(CN=[O:2])[CH:1]=S → CC(C[N-][OH:2])[C:1]#[S+] ([1,5] hydrogen shift): broken C1-H3; formed O2-H3; ΔE = +179 ± 9 kJ/mol

S=C[CH:2]([CH3:1])[CH2:3]N=[O:4] → N(=[CH2:3])[OH:4].S=C[CH:2]=[CH2:1] (fragmentation): broken C1-H5, C2-C3; formed O4-H5; ΔE = +33 ± 2 kJ/mol

CC(C=S)[CH2:1]N=[O:2] → CC(C=S)/[CH:1]=N/[OH:2] ([1,3] hydrogen shift): broken C1-H3; formed O2-H3; ΔE = -64 ± 2 kJ/mol